Easiest reactions found, calculated (gas phase, no zero-point energy; relative to separate molecules; products apart, ions in contact; closed-shell steps only)

**C#CP1CC1=C.CC1=C=NNC1**
  C#CP1C[C@@]12C[C@](C)(C#N)CN2   barrier 4.5 ± 0.9 kcal/mol   ΔE -125.6 ± 0.8 kcal/mol
**ClON1CCOCC1**
  C1=NCCOC1.OCl   barrier 51.1 ± 0.6 kcal/mol   ΔE -14.8 ± 0.6 kcal/mol
  CCN(CC=O)OCl   barrier 93.5 ± 2.1 kcal/mol   ΔE -6.7 ± 0.6 kcal/mol
**CN1/C(=C/O)C1S**
  CN/C(C=S)=C/O   barrier 31.2 ± 0.5 kcal/mol   ΔE -33.7 ± 0.5 kcal/mol
  C/N=C(/C=S)CO   barrier 39.6 ± 0.5 kcal/mol   ΔE -26.7 ± 0.5 kcal/mol
**CC(O)(F)ON1NS1.FC#CC1CO1**
  C[C@@](F)(O/C(F)=C/[C@H]1CO1)ON1NS1   barrier 40.9 ± 1.0 kcal/mol   ΔE -45.9 ± 1.0 kcal/mol
**CC(=N)SCO.N=C(N)C(=O)F**
  C=C(NC(N)(N)C(=O)F)SCO   barrier 32.2 ± 0.8 kcal/mol   ΔE 4.7 ± 0.9 kcal/mol
**C=C(S)C(C)([SiH3])CC**
  CCC(C)([SiH3])C(C)=S   barrier 51.5 ± 0.6 kcal/mol   ΔE -5.5 ± 0.6 kcal/mol
  CC[C@@](C)([SiH3])[C@@H]1CS1   barrier 58.3 ± 2.1 kcal/mol   ΔE -2.3 ± 0.6 kcal/mol
**C=C1[C@@H]([SiH3])C(=O)[C@]1(O)CBr**
  Br.C=C1C(=O)CC(=O)C1[SiH3]   barrier 36.2 ± 0.7 kcal/mol   ΔE -16.6 ± 0.7 kcal/mol
  C=C(C=[SiH2])C(O)(C=O)CBr   barrier 53.3 ± 0.7 kcal/mol   ΔE 16.1 ± 0.7 kcal/mol
  C=C1/C(=C/Br)C(=O)C1[SiH3].O   barrier 73.1 ± 0.7 kcal/mol   ΔE 13.1 ± 0.7 kcal/mol
**FC(CP)CS.ON=C=S**
  ON(C=S)SCC(F)CP   barrier 37.2 ± 2.1 kcal/mol   ΔE -15.0 ± 0.7 kcal/mol
  FC(C=[SH+])CP.O/N=C\[S-]   barrier 46.5 ± 2.1 kcal/mol   ΔE 43.8 ± 2.1 kcal/mol
**COCOC.S=C/N=C1/CN1**
  COCOC.S=CNC1=NC1   barrier 24.5 ± 0.8 kcal/mol   ΔE -13.0 ± 0.8 kcal/mol
**[SiH3]CC#C/N=C/C1=CCO1**
  C=CC(=O)/C=N/C#CC[SiH3]   barrier 27.6 ± 0.7 kcal/mol   ΔE -26.3 ± 0.7 kcal/mol
  C(=NCC1=CCO1)=C1C[SiH2]1   barrier 51.4 ± 0.7 kcal/mol   ΔE 5.8 ± 0.7 kcal/mol
  C(#[N+][CH-]C1=CCO1)C1C[SiH2]1   barrier 57.5 ± 0.7 kcal/mol   ΔE 14.9 ± 0.7 kcal/mol
  [SiH3]CC1=C=NC=C2OCC12   barrier 63.7 ± 2.1 kcal/mol   ΔE 8.9 ± 0.7 kcal/mol
  C#C/C=N/C#CC[SiH3].C=O   barrier 70.2 ± 0.7 kcal/mol   ΔE 22.9 ± 0.7 kcal/mol
**C=COCC(C)C(=S)CC**
  CCC1=C(C)COC(C)S1   barrier 40.4 ± 0.7 kcal/mol   ΔE -17.8 ± 0.7 kcal/mol
  CCC1=C(C)COCCS1   barrier 43.3 ± 0.7 kcal/mol   ΔE -11.5 ± 0.7 kcal/mol
  C=C(C)C(=S)CC.CC=O   barrier 53.7 ± 0.7 kcal/mol   ΔE 2.9 ± 0.7 kcal/mol
  C=COC/C(C)=C(/S)CC   barrier 61.6 ± 0.7 kcal/mol   ΔE 3.4 ± 0.7 kcal/mol
  C=COCC(C)/C(S)=C/C   barrier 62.5 ± 0.7 kcal/mol   ΔE 2.2 ± 0.7 kcal/mol
  CC[C@@H]1CC(=S)[C@@H](C)CO1   barrier 62.5 ± 0.7 kcal/mol   ΔE -21.1 ± 0.7 kcal/mol
  CCC(=S)C(C)CCC=O   barrier 74.1 ± 2.1 kcal/mol   ΔE -17.9 ± 0.7 kcal/mol
**C1=NNCCO1.F[C@@H](Cl)[C@H]1CO1**
  OC[C@H]([C@@H](F)Cl)N1CCOC=N1   barrier 50.1 ± 0.8 kcal/mol   ΔE -34.5 ± 0.8 kcal/mol